Calculated start, saddle point and product (gas phase, electronic energies; machine-learned potential, ±3 kJ/mol)

O=CC(O)ONC/C(Cl)=C/F → O/C=C/O.O=NC/C(Cl)=C/F

Start (Å)
O -1.043 2.277 0.790
C -0.595 1.681 1.737
C -0.671 0.167 1.873
O -0.936 -0.076 3.209
O 0.591 -0.414 1.563
N 0.687 -0.990 0.266
C 0.770 0.048 -0.762
C 0.969 -0.610 -2.087
Cl 2.435 -1.466 -2.349
C 0.040 -0.541 -3.037
F 0.188 -1.113 -4.228
H -0.071 2.184 2.565
H -1.432 -0.235 1.192
H -0.800 -1.013 3.376
H -0.162 -1.534 0.128
H -0.117 0.688 -0.816
H 1.629 0.671 -0.518
H -0.891 -0.008 -2.918

Saddle point (Å), 169 kJ/mol above the start
O -1.826 0.668 0.977
C -0.988 0.817 1.960
C -0.568 -0.251 2.705
O 0.361 -0.068 3.664
O 0.255 -1.123 0.688
N -0.385 -0.643 -0.283
C 0.384 0.368 -1.052
C 1.030 -0.266 -2.237
Cl 2.308 -1.376 -1.944
C 0.628 -0.001 -3.476
F 1.187 -0.557 -4.545
H -0.531 1.791 2.120
H -1.052 -1.212 2.631
H 0.563 -0.908 4.078
H -1.411 -0.145 0.185
H -0.320 1.128 -1.388
H 1.128 0.807 -0.386
H -0.172 0.685 -3.707

Product (Å), 90 kJ/mol from the start
O -1.498 0.507 -0.239
C -1.614 1.072 1.003
C -1.440 0.427 2.155
O -1.677 1.073 3.347
O 1.387 -1.941 1.074
N 0.757 -1.301 0.275
C 1.584 -0.332 -0.514
C 1.406 -0.629 -1.962
Cl 2.242 -2.005 -2.572
C 0.596 0.085 -2.739
F 0.413 -0.202 -4.022
H -1.891 2.114 0.968
H -1.185 -0.626 2.198
H -1.090 0.711 4.013
H -1.204 -0.407 -0.136
H 1.162 0.648 -0.283
H 2.622 -0.404 -0.195
H 0.023 0.928 -2.381

Bond lengths, start to saddle to product (Å; atoms in order): C3–O5 1.42, 2.35, 3.84; N6–H15 1.02, 1.23, 2.19; O1–H15 3.97, 1.21, 0.97